Partners for c1c[nH]c(-c2ccco2)c1: lowest computed barriers found (gas phase, no zero-point energy; relative to separate molecules; ±0.8 kcal/mol)

phosphaethene: CPC1C=NC(c2ccco2)=C1, barrier 30.9 kcal/mol, ΔE -14.8 kcal/mol
hydroxyborane: OB[C@H]1C=C[C@H](c2ccc[nH]2)O1, barrier 30.8 kcal/mol, ΔE -9.2 kcal/mol
1,3-butadiene: C=C[C@H]1C[C@@H]2C=C[C@@]1(c1ccc[nH]1)O2, barrier 24.0 kcal/mol, ΔE -7.2 kcal/mol
methanethiol: CSC1(c2ccco2)C=CCN1, barrier 38.1 kcal/mol, ΔE 8.4 kcal/mol
hydrogen sulfide: SC1(c2ccco2)C=CCN1, barrier 38.0 kcal/mol, ΔE 11.5 kcal/mol